Computed reactions, easiest found (gas phase, no zero-point energy; products apart)

product, reaction energy, barrier (kJ/mol)

Start: O[C@@H]1SC[C@H](O)NS1
O=CSCC(O)NS	4 ± 2	212 ± 2
O=CSNC(O)CS	0 ± 2	214 ± 2
O[CH-][S+]1NC(O)CS1	161 ± 2	230 ± 9
O.OC1SCC=NS1	42 ± 2	231 ± 2

---

Start: CP(O)C[C@@H]1C[C@@]1(C=O)C(=O)Br
CP(O)CC1CC(C=O)=C(Br)O1	3 ± 4	170 ± 4
CP(O)/C=C/C/C(C=O)=C(/O)Br	19 ± 4	268 ± 4
C=C(CCP(C)O)C(=O)Br.[C-]#[O+]	-15 ± 4	377 ± 4

---

Start: CCN(OC)PC
CCN=[PH](C)OC	-190 ± 2	199 ± 9
CC/N=P/C.CO	-71 ± 2	210 ± 2
C=O.CCNPC	-85 ± 2	212 ± 9
CC/N=P\C.CO	-70 ± 2	223 ± 2

---

Start: C[Si@@H]1CO[C@@]1(N)P
C[SiH](CO)C(N)=P	-65 ± 2	141 ± 2